[R]C1C=N1: calculated barriers for 6 substituents R (gas phase, no zero-point energy; closed-shell steps only; lowest routes found; from a machine-learned potential)

R = dimethylamino: CN(C)C1C=N1 → CN(C)[C]C=N

barrier, kcal/mol
CN(C)C1C=N1 → CN(C)[C]C=N: 40.2 ± 0.4
CSC1C=N1 → CS[C]C=N: 47.5 ± 0.3
OC1C=N1 → N=C[C]O: 47.7 ± 0.3
SC1C=N1 → N=C[C]S: 49.1 ± 0.3
CC(=O)OC1C=N1 → CC(=O)O[C]C=N: 54.8 ± 0.5
C1=NC1c1cccs1 → [NH-]C=C=C1C=CC=[S+]1: 56.5 ± 0.6